Calculated start, saddle point and product (electronic energies, gas phase; ±0.6 kcal/mol)

N#CC1=C2OC(O1)C2=S → N#C[C@]12[C]O[C@H](O1)C2=S ([1,2] shift of a group)

Start (Å)
N 1.80 -0.94 -2.69
C 1.33 -0.71 -1.65
C 0.77 -0.40 -0.40
C 0.73 0.85 0.31
O 0.37 0.35 1.67
C -0.72 -0.22 1.07
O -0.10 -1.24 0.18
C -0.81 1.01 0.06
S -1.91 1.87 -0.68
H -1.50 -0.66 1.69

Saddle point (Å), 2.2 kcal/mol above the start
N 1.04 -0.94 -3.00
C 0.84 -0.72 -1.88
C 0.61 -0.43 -0.51
C 1.11 0.66 0.25
O 0.70 0.22 1.60
C -0.53 -0.18 1.18
O -0.29 -1.18 0.16
C -0.75 1.07 0.27
S -1.71 2.21 -0.14
H -1.23 -0.53 1.93

Product (Å), -15.2 kcal/mol from the start
N 0.84 -0.55 -3.01
C 0.65 -0.38 -1.89
C 0.40 -0.14 -0.49
C 1.52 0.33 0.48
O 0.85 0.23 1.60
C -0.52 -0.22 1.21
O -0.24 -1.22 0.27
C -0.77 0.75 0.06
S -1.80 1.83 -0.45
H -1.14 -0.47 2.06

Bond lengths, start to saddle to product (Å; atoms in order): C4–C8 1.58, 1.90, 2.37; C3–C8 2.17, 2.16, 1.57